Calculated reactions, lowest barriers found (gas phase, no zero-point energy; relative to separate molecules; ±3 kJ/mol)

**C=CN(C)C=O.CC=C(Cl)Cl**

| product | barrier (kJ/mol) | reaction energy (kJ/mol) | kind |
|---|---|---|---|
| C=CC(Cl)(Cl)C(C)N(C)C=O | 171 | -82 | addition |
| C=CN(C)C(O)C(Cl)(Cl)C=C | 174 | 25 | addition |
| C=CC(Cl)(Cl)CCN(C)C=O | 178 | -85 | addition |
| C/N=C\CC(C)C(Cl)(Cl)C=O | 213 | -29 |  |